Isomers, calculated energies in kcal/mol (electronic energies, gas phase; best shapes found; machine-learned potential, ±0.6 kcal/mol)

| isomer | energy |
|---|---|
| C[C@@]12CC[C@@H](C[SiH2]1)N2 | 0.0 |
| C=C1CCC(N)C[SiH2]1 | 4.0 |
| C=C(CCC=N)[SiH2]C | 17.1 |
| C=C(CC)[SiH2]CC=N | 17.5 |
| C=C(N)CCC(=C)[SiH3] | 25.6 |
| C=C1C[CH-]C([NH3+])C[SiH2]1 | 78.9 |

| isomer | energy |
|---|---|
| CS/C=C1\CN=C(C)C1 | 0.0 |
| CS/C=C1/CCC=NC1 | 5.1 |
| CS/C=C1/CC2CN2C1 | 22.7 |

| isomer | energy |
|---|---|
| CCN(CO)C(C)=S | 0.0 |
| CCNCOC(C)=S | 12.2 |
| CCN1COC1(C)S | 28.6 |
| CC[NH+]1COC1(C)[S-] | 42.6 |

| isomer | energy |
|---|---|
| C=CC(F)(Cl)CC | 0.0 |
| C[C@@H]1CC[C@]1(F)Cl | 0.5 |
| C=CC(C)(F)CCl | 0.6 |
| CC[C@@]1(Cl)C[C@H]1F | 11.7 |

| isomer | energy |
|---|---|
| C/N=C1/N(C)CCC1(C)C | 0.0 |
| C/N=C1/C(CNC)C1(C)C | 43.4 |
| C/N=C1\C(CNC)C1(C)C | 43.6 |
| CN[C@@]12[C@@H](CN1C)C2(C)C | 46.7 |

| isomer | energy |
|---|---|
| CC(=C=N)NCO | 0.0 |
| CC(N)=C=NCO | 1.4 |
| C=C([C]N)NCO | 18.3 |
| NC1=C(NCO)C1 | 24.0 |